[R]CC(F)B(O)O (loss of hydrogen fluoride): calculated barriers for 5 substituents R (gas phase, electronic energies; products apart; closed-shell steps only; lowest routes found; ±0.03 eV)

R = 4-methoxyphenyl: COc1ccc(CC(F)B(O)O)cc1 → COc1ccc(/C=C/B(O)O)cc1.F

| R | barrier relative to R = H (eV) | reaction energy (eV) |
|---|---|---|
| H | 0.00 | +0.57 |
| 4-methoxyphenyl | +0.01 | +0.42 |
| methylsulfonyl | +0.06 | +0.49 |
| carbamoyl | -0.08 | +0.54 |
| vinyl | +0.05 | +0.36 |
(R = H: 2.39 eV)